[R]CSSCOC: computed barriers for 5 substituents R (gas phase, electronic energies; products apart; closed-shell steps only; lowest routes found; ±0.6 kcal/mol)

R = hydroxy: COCSSCO → COC=S.OCS

| R | barrier relative to R = H (kcal/mol) | reaction energy (kcal/mol) |
|---|---|---|
| hydroxy | -4.7 | 16.0 |
| aminomethyl | -6.8 | 12.9 |
| H | 0.0 | 13.9 |
| difluoromethyl | -0.1 | 11.6 |
| methyl | 0.9 | 14.4 |
(R = H: 74.1 kcal/mol)